Calculated relative energies of isomers, kcal/mol (gas phase, no zero-point energy; best shapes found; from a machine-learned potential)

O=C1OC=C2COC12 < O=C1OCC2=C1OC2 < O=C=C1OCC1C=O < O=C=C1OC/C1=C\O
0.0, 0.8 ± 0.3, 11.1 ± 0.3, 18.9 ± 0.3

CSC(O)(C#N)CC(C)=O < CSC(O)(C#N)CCC=O < CSC(CO)CC(=O)C#N < CSC(O)(C#N)/C=C/CO < CS[C@](O)(C#N)C[C@H]1CO1
0.0, 5.4 ± 0.7, 10.9 ± 0.7, 21.7 ± 0.7, 28.6 ± 0.7

N=C1CC(Cl)=CC1=O < C/C(Cl)=C\C(=O)C#N < C=C(Cl)/C=C(\O)C#N < CC(Cl)=C=C(O)C#N
0.0, 9.9 ± 0.6, 15.4 ± 0.6, 33.5 ± 0.6

C[C@H](CF)[C@@H]1N=NS1 < C/C(=C/NN=S)CF < CC(/C=N/N=S)CF < FC[C@H]1C[C@H]1/N=N\S < C[C@H]1[C@@H](F)[C@@H]1/N=N\S
0.0, 3.0 ± 0.6, 9.5 ± 0.6, 13.4 ± 0.6, 15.0 ± 0.6

C=CC(=O)CC(F)F < O=C1CCC1C(F)F < C=C/C(O)=C/C(F)F < C=CC(=O)C(F)CF < C[C@H]1C(=O)[C@H]1C(F)F < FC(F)C[C@]12C[C@H]1O2
0.0, 2.8 ± 0.6, 7.8 ± 0.6, 11.2 ± 0.6, 25.4 ± 0.6, 56.5 ± 0.6

C=C1CCNC1O < C=C(C=O)CCN < [O-]/C=C1/CC[NH2+]C1
0.0, 2.4 ± 0.5, 35.8 ± 0.5

C[C@H]1C=CN[C@@H]1C < C=CC(C)CC=N < C=CC(C)/C=C\N < C[C@H]1[C@@H](C)[C@@H]1C=N
0.0, 12.6 ± 0.5, 14.1 ± 0.5, 14.7 ± 0.5

CC#CC(O)(C#N)C[Si](C)(C)C < CC#CC1(C[Si](C)(C)C)N=C1O < CC#CC1(O)[C]NC[Si](C)(C)C1
0.0, 26.6 ± 0.8, 40.9 ± 0.8

COCCC(Cl)C=C=S < COCCC(Cl)C#CS < COCCC=C=C(S)Cl
0.0, 14.0 ± 0.6, 15.9 ± 0.6

C[C@H]1SP[C@@H]2CCCN21 < CC(=S)N1CCCC1P < CCCN(C=P)C(C)=S < C=C(S)N1CCCC1P < C[C@]1(S)P[C@@H]2CCCN21 < C/C(S)=N\CCCC=P
0.0, 7.8 ± 0.6, 20.0 ± 0.6, 29.7 ± 0.6, 30.4 ± 0.6, 32.3 ± 0.6